Calculated start, saddle point and product (gas phase, no zero-point energy; machine-learned potential, ±0.018 eV)

FC(S)C1CC1 → F.S=CC1CC1 (loss of hydrogen fluoride)

13
reactant, positions in Å
F 0.165 1.785 -1.387
C -0.471 0.596 -1.069
S -1.907 0.981 0.001
C 0.519 -0.341 -0.454
C 0.913 -0.233 0.988
C 0.093 -1.401 0.523
H -0.856 0.191 -2.003
H -1.668 2.294 -0.018
H 1.299 -0.620 -1.149
H 1.951 -0.396 1.230
H 0.404 0.512 1.580
H -0.944 -1.422 0.826
H 0.567 -2.366 0.438

13
transition state, 1.74 eV above the reactant
F -0.021 2.088 -1.107
C -0.649 0.439 -0.961
S -1.988 0.960 0.024
C 0.456 -0.358 -0.444
C 0.857 -0.247 1.003
C 0.107 -1.448 0.564
H -0.834 0.343 -2.025
H -1.022 2.153 -0.466
H 1.229 -0.592 -1.161
H 1.912 -0.340 1.204
H 0.317 0.484 1.586
H -0.932 -1.517 0.849
H 0.633 -2.383 0.443

13
product, -0.08 eV relative to the reactant
F -1.411 3.285 -2.094
C -0.189 0.576 -0.649
S -1.334 1.292 0.261
C 0.596 -0.593 -0.272
C 0.962 -0.792 1.193
C -0.053 -1.675 0.584
H 0.028 0.995 -1.628
H -1.540 2.799 -1.306
H 1.319 -0.922 -1.003
H 1.948 -1.186 1.387
H 0.614 -0.013 1.856
H -1.088 -1.493 0.834
H 0.214 -2.691 0.345

Bond lengths, start to saddle to product (Å; atoms in order): F1–C2 1.39, 1.77, 3.30; S3–H8 1.34, 1.61, 2.18; F1–H8 2.34, 1.19, 0.93